Calculated relative energies of isomers, kcal/mol (gas phase, electronic energies; best shapes found; machine-learned potential, ±0.7 kcal/mol)

| isomer | energy |
|---|---|
| C=C1PC(N)(C=N)OC1=O | 0 |
| C=C1PC(N)=NCOC1=O | 1 |
| C=C1PC(=N)C(N)OC1=O | 4 |
| C[C@@]12P[C@@]3(N)[C@@H](OC1=O)N23 | 15 |
| C=C1P[C@]2(N)N[C@@H]2OC1=O | 17 |

| isomer | energy |
|---|---|
| C[C@H]1SC(=O)[C@@]1(C)C#N | 0 |
| C/C(C=S)=C(/C)N=C=O | 7 |
| CC1=C=NC(=O)SC1C | 36 |
| C=C1C2=N[C@]2(O)S[C@@H]1C | 66 |

| isomer | energy |
|---|---|
| C=NCNCC(C)(N)Br | 0 |
| CN1CNCC(C)(Br)N1 | 7 |
| C=NCC(C)(Br)NNC | 24 |

| isomer | energy |
|---|---|
| [BH2-]=N[N+]1=NCCC1=C | 0 |
| [BH3-]N1C=C2CC[N+]2=N1 | 4 |
| [BH3-]N=[N+]=NCCC#C | 48 |